[R]CC=C=O with phosphine (addition): calculated barriers for 8 substituents R (electronic energies, gas phase; relative to separate molecules; lowest routes found; from a machine-learned potential, ±0.6 kcal/mol)

R = carboxy: O=C=CCC(=O)O.P → O=CC(P)CC(=O)O

R,barrier relative to R = H / kcal/mol,reaction energy / kcal/mol
silyl,-1.3,-25.3
methylsulfonyl,-0.4,-25.5
H,0.0,-25.8
allyl,0.7,-25.5
carboxy,0.9,-26.7
trifluoromethyl,0.9,-24.7
4-methoxyphenyl,3.8,-25.7
dimethylphosphino,4.5,-24.1
(R = H: 38.9 kcal/mol)